[1,2] hydrogen shift, calculated (electronic energies, gas phase; closed-shell steps only)

barrier, reaction energy in kcal/mol
C/C=C(/CCC)CN=S → C/C=C(\C=[NH+]/[S-])CCC: 43 ± 2, -15 ± 2
CC(C)COC#C/C(N)=N\S → CC(C)COC#C/C(N)=[NH+]\[S-]: 49 ± 1, +7 ± 1
NC/C(CO)=N/S → NC/C(CO)=[NH+]/[S-]: 52 ± 1, -1 ± 1
ON1[C@@H]2CC[C@@]1(F)N2 → [O-][NH+]1C2CCC1(F)N2: 54 ± 1, +18 ± 1
CC(=S)/C(C)=N/O → CC(=S)/C(C)=[NH+]/[O-]: 55 ± 1, +6 ± 1
O=C=NC#CSC#CO → O=C=NC#C[S+]=C=C[O-]: 57 ± 1, +12 ± 1
N=c1cc[nH]s1 → [NH-]c1ccn[sH+]1: 60 ± 1, +35 ± 1
N=c1cc[nH]s1 → [NH-]C1=CCN=[S+]1: 60 ± 1, +48 ± 2
BrC1=CCS1 → BrC1=[S+][CH-]C1: 60 ± 1, +40 ± 1
N#CC1=C(Cl)OC1 → N#CC1[CH-][O+]=C1Cl: 71 ± 1, +50 ± 2
CC1CCC=N1 → CC1=[NH+][CH-]CC1: 75 ± 1, +38 ± 1
NCC/N=C\CC=O → NCCN[C]CC=O: 80 ± 1, +33 ± 1